Easiest calculated reactions found for OB(O)C1=CC1, by partner (electronic energies, gas phase; reactants and products apart; ±0.7 kcal/mol)

dimethylamine: CN[C@H]1C[C@]1(C)B(O)O, barrier 53.6 kcal/mol, ΔE -48.5 kcal/mol
formic acid: O=COC1(B(O)O)CC1, barrier 31.3 kcal/mol, ΔE -37.4 kcal/mol
1,3-butadiene: OB(O)[C@]12CC=CC[C@H]1C2, barrier 12.6 kcal/mol, ΔE -63.5 kcal/mol
acetic acid: C=C(O)OC1(B(O)O)CC1, barrier 41.3 kcal/mol, ΔE -6.3 kcal/mol
boron trifluoride: OB(F)C1=CC1.OB(F)F, barrier 9.3 kcal/mol, ΔE +8.1 kcal/mol
ethanol: CCO[C@H]1C[C@@H]1B(O)O, barrier 38.4 kcal/mol, ΔE -36.2 kcal/mol